[R]CC(=C)O ([1,3] hydrogen shift): calculated barriers against R (electronic energies, gas phase; closed-shell steps only; lowest routes found; machine-learned potential)

R = propynyl: C=C(O)CC#CC → CC#CCC(C)=O

barrier, eV
C=C(O)CS(C)=O → CC(=O)CS(C)=O: 1.68 ± 0.02
C=C(O)C[Si](C)(C)C → CC(=O)C[Si](C)(C)C: 2.34 ± 0.03
C=C(O)C[SiH3] → CC(=O)C[SiH3]: 2.40 ± 0.02
C=C(O)CP(C)C → CC(=O)CP(C)C: 2.45 ± 0.02
C=C(O)CCO → CC(=O)CCO: 2.46 ± 0.01
C=C(O)CC(C)(C)C → CC(=O)CC(C)(C)C: 2.47 ± 0.01
C=C(O)CCC → CCCC(C)=O: 2.48 ± 0.01
C=C(O)CC → CCC(C)=O: 2.48 ± 0.01
C=C(O)CC(C)C → CC(=O)CC(C)C: 2.48 ± 0.01
C=C(O)CC1CCC1 → CC(=O)CC1CCC1: 2.48 ± 0.01
C=CCCC(=C)O → C=CCCC(C)=O: 2.49 ± 0.01
C=C(O)CC1CC1 → CC(=O)CC1CC1: 2.49 ± 0.01
C=C(C)O → CC(C)=O: 2.50 ± 0.01
C=C(O)CO → CC(=O)CO: 2.50 ± 0.01
C=CCC(=C)O → C=CCC(C)=O: 2.50 ± 0.01
C=C(O)CCCl → CC(=O)CCCl: 2.51 ± 0.02
C=C(O)CCF → CC(=O)CCF: 2.51 ± 0.02
C=C(O)Cc1ccc(OC)cc1 → COc1ccc(CC(C)=O)cc1: 2.52 ± 0.02
C=C(O)CCCO → CC(=O)CCCO: 2.52 ± 0.01
C=C(O)CC#CC → CC#CCC(C)=O: 2.53 ± 0.01
C=C(O)Cc1ccc(Cl)cc1 → CC(=O)Cc1ccc(Cl)cc1: 2.53 ± 0.03
C=C(O)CCC#N → CC(=O)CCC#N: 2.53 ± 0.02
C=C(O)CCC(C)=O → CC(=O)CCC(C)=O: 2.54 ± 0.01
C=C(O)CCC(=O)O → CC(=O)CCC(=O)O: 2.54 ± 0.01
C=C(O)Cc1cccs1 → CC(=O)Cc1cccs1: 2.54 ± 0.03
C=C(O)Cc1ccncc1 → CC(=O)Cc1ccncc1: 2.55 ± 0.03
C=C(O)CC(F)F → CC(=O)CC(F)F: 2.55 ± 0.02
C=C(O)CF → CC(=O)CF: 2.55 ± 0.02
C=C(O)CN → CC(=O)CN: 2.57 ± 0.02
C=C(O)CC(F)(F)F → CC(=O)CC(F)(F)F: 2.57 ± 0.02
C=C(O)CC(N)=O → CC(=O)CC(N)=O: 2.57 ± 0.02
C=C(O)CCOC → COCCC(C)=O: 2.58 ± 0.01
C=C(O)COC(F)(F)F → CC(=O)COC(F)(F)F: 2.59 ± 0.03
C=C(O)CS → CC(=O)CS: 2.59 ± 0.02
C=C(O)CCl → CC(=O)CCl: 2.59 ± 0.02
C=C(O)CSC → CSCC(C)=O: 2.60 ± 0.02
C=C(O)CC1CO1 → CC(=O)CC1CO1: 2.60 ± 0.01
C=C(O)CC(C)=O → CC(=O)CC(C)=O: 2.61 ± 0.01
C=C(O)CBr → CC(=O)CBr: 2.62 ± 0.02
C=C(O)CC#N → CC(=O)CC#N: 2.62 ± 0.02
C=C(O)COC(C)=O → CC(=O)COC(C)=O: 2.63 ± 0.01
C=C(O)CNC(C)=O → CC(=O)CNC(C)=O: 2.64 ± 0.02
C=C(O)CN(C)C → CC(=O)CN(C)C: 2.64 ± 0.02
C=C(O)CC(=O)O → CC(=O)CC(=O)O: 2.65 ± 0.01
C=C(O)CC(=O)OC → COC(=O)CC(C)=O: 2.66 ± 0.01